Lowest calculated barriers found (gas phase, no zero-point energy; relative to separate molecules; closed-shell steps only; from a machine-learned potential, ±3 kJ/mol)

product, barrier, reaction energy (kJ/mol)

C=CC(=C)C.N=C=NCBr
C=C(C)CCC(=N)/N=C\Br	129	-95
C=CC(C)(C)C(=N)/N=C\Br	165	-84
C=C(C)CCN=C=NCBr	229	-63


N=C=NCC=O.O
N=C=NCC(O)O	150	-53
N=C(O)NCC=O	168	-101
N/C(O)=N/CC=O	168	-99
NC1=NCC(O)O1	188	-130


CP(C)C.N=C=NCCC(=O)O
CP(C)CC(O)(O)CCN=C=N	331	7


C=C(C)C(C(=C)N)N(C)C
C=C1C[C@@](C)(N)[C@H]1N(C)C	240	31
C=C(C)C(C(C)=N)N(C)C	281	-12
C=C(C)/C(=C(\C)N)N(C)C	301	-7
[CH-]=C([NH3+])C(C(=C)C)N(C)C	321	296
C=C(C)C1[C-]([NH3+])CCN1C	362	187